Dissociation, calculated barrier and reaction energy (gas phase, electronic energies; products in contact; closed-shell steps only; from a machine-learned potential)

barrier, reaction energy in kcal/mol
COC([O-])(COC(F)(F)F)SC | COC(=O)COC(F)(F)F.C[S-] | 4 ± 1 | -1 ± 1
NCC#CC(N)(O)Br | NCC#CC(=[NH2+])O.[Br-] | 10 ± 1 | -2 ± 1
CC(C)(F)C(N)(Br)CCO | CC(C)(F)C(=[NH2+])CCO.[Br-] | 18 ± 1 | 5 ± 1
C=C[C@@](C)(P)[C@@H](Cl)NC | C=CC(C)(P)/C=[NH+]/C.[Cl-] | 19 ± 1 | 6 ± 1
BrC1CN=N1 | C1=[N+]=NC1.[Br-] | 59 ± 2 | 58 ± 2